[1,5] hydrogen shift, calculated barrier and reaction energy (gas phase, no zero-point energy; closed-shell steps only; from a machine-learned potential)

barrier, reaction energy in kJ/mol
- NN(/C=C/CSS[SiH3])CS → N/[N+](=C/CCSS[SiH3])C[S-]: 112 ± 3, 66 ± 3
- C/C(C=O)=C/C(N)N → C/C(C=C(N)N)=C/O: 139 ± 2, -25 ± 2
- C/C(=C/C(=O)Cl)CC=O → CC(=C/C=O)/C=C(\O)Cl: 141 ± 3, 52 ± 3
- C/N=C1\C(=C=O)C(=O)C1=C=S → C=NC1=C(C=O)C(=O)C1=C=S: 153 ± 3, 41 ± 3
- C/C=C(/C)C1=NCN1N → CC/C(C)=C1/[N-]C[N+]1=N: 246 ± 3, 173 ± 9
- CSC(=O)C#CCCN → CSC(O)=C=C=CCN: 261 ± 3, 107 ± 3
- NC1=NCCCC1=O → NC1=C(O)CCC=N1: 313 ± 2, 61 ± 2
- C/C=C/C(=O)C(=O)Cl → C=C/C=C(/O)C(=O)Cl: 356 ± 2, 26 ± 2